Lowest calculated barriers found (electronic energies, gas phase; products apart; closed-shell steps only)

C=COC(O)=C=C(C)C
- CC(C)=C=C=O.CC=O: activation energy 1.50 ± 0.02 eV   reaction energy -0.16 ± 0.02 eV
- CC(C)(C#CO)CC=O: activation energy 1.54 ± 0.02 eV   reaction energy -0.21 ± 0.02 eV
- C=COC(=O)C=C(C)C: activation energy 1.67 ± 0.02 eV   reaction energy -1.74 ± 0.02 eV
- C#C.CC(C)=CC(=O)O: activation energy 2.06 ± 0.02 eV   reaction energy -0.61 ± 0.02 eV
- C=CO.CC(C)=C=C=O: activation energy 2.07 ± 0.02 eV   reaction energy 0.25 ± 0.02 eV

---

CC(Br)C(=C=O)C(=O)O
- C/C=C(/C(=O)O)C(=O)Br: activation energy 1.44 ± 0.03 eV   reaction energy -0.08 ± 0.03 eV
- CC(Br)C=C=O.O=C=O: activation energy 2.42 ± 0.03 eV   reaction energy -0.03 ± 0.03 eV
- CC(Br)C#CO.O=C=O: activation energy 2.50 ± 0.03 eV   reaction energy 1.36 ± 0.03 eV
- O=C[C@@]1(C(=O)O)C[C@H]1Br: activation energy 2.92 ± 0.09 eV   reaction energy 0.62 ± 0.03 eV
- C/C(Br)=C(\C=O)C(=O)O: activation energy 3.03 ± 0.03 eV   reaction energy 0.40 ± 0.03 eV
- C=CBr.O=C=C=C(O)O: activation energy 3.22 ± 0.03 eV   reaction energy 2.45 ± 0.03 eV

---

CN1CNNCO1
- C=NNC[NH+](C)[O-]: activation energy 2.08 ± 0.02 eV   reaction energy 0.84 ± 0.02 eV
- C=NC.C=O.N=N: activation energy 2.42 ± 0.09 eV   reaction energy 0.79 ± 0.02 eV
- C=NCNNCO: activation energy 2.70 ± 0.02 eV   reaction energy -0.78 ± 0.02 eV
- C=NNCN(C)O: activation energy 3.04 ± 0.02 eV   reaction energy 0.34 ± 0.02 eV
- CN1[CH-]N[NH2+]CO1: activation energy 3.33 ± 0.02 eV   reaction energy 3.20 ± 0.02 eV
- CN1C[NH2+]N[CH-]O1: activation energy 3.48 ± 0.02 eV   reaction energy 3.37 ± 0.02 eV